Lowest calculated barriers found (electronic energies, gas phase; reactants and products apart)

reaction, barrier, reaction energy (kcal/mol)
N#CCN.Nc1ccccc1 >> N=C1C=CC=CC1C(=N)CN  39.0 ± 0.8  18.7 ± 0.8
N#CCN.Nc1ccccc1 >> NCC1=N[C@@H]2C=C[C@@]1(N)C=C2  47.2 ± 0.8  26.2 ± 0.8
N#CCN.Nc1ccccc1 >> NCC1=N[C@H]2C=C[C@@H]1C=C2N  48.1 ± 0.8  22.6 ± 0.8
N#CCN.Nc1ccccc1 >> NC=C=NC1(N)C=CC=CC1  60.9 ± 0.8  44.1 ± 0.8
N#CCN.Nc1ccccc1 >> N#CCNC1(N)C=CC=CC1  68.8 ± 0.8  16.6 ± 0.8
N#CCN.Nc1ccccc1 >> N#CCNC1C=CC(N)=CC1  77.8 ± 0.8  17.0 ± 0.8
CS(=O)(=O)C#N.Nc1ccccc1 >> CS(=O)(=O)C1=N[C@@H]2C=C[C@@]1(N)C=C2  37.4 ± 0.9  12.2 ± 1.0
CS(=O)(=O)C#N.Nc1ccccc1 >> CS1(=O)(C#N)OC2C=CC1C(N)=C2  92.2 ± 0.9  69.1 ± 0.9
CS(=O)(=O)C#N.Nc1ccccc1 >> CS(=O)C#N.NC1=C[C@H]2O[C@H]2C=C1  99.6 ± 2.3  50.9 ± 0.9